Computed reactions, easiest found (gas phase, no zero-point energy; relative to separate molecules; machine-learned potential)

**O=C/C=C/c1ccc(Cl)cc1.P**
1. O=CC(P)Cc1ccc(Cl)cc1; Ea = 195 ± 4 kJ/mol   ΔE = -77 ± 4 kJ/mol
2. OC(P)/C=C/c1ccc(Cl)cc1; Ea = 197 ± 4 kJ/mol   ΔE = -37 ± 4 kJ/mol
3. O=C/C=C/[C@]1(P)C=C[C@H](Cl)C=C1; Ea = 228 ± 4 kJ/mol   ΔE = +58 ± 4 kJ/mol
4. O=C/C=C/C1=CC=C(Cl)CC1P; Ea = 235 ± 9 kJ/mol   ΔE = +21 ± 4 kJ/mol

**C=COC.O=C/C=C\S**
1. CO[C@@H](C)[C@H](C=O)C=S; Ea = 86 ± 3 kJ/mol   ΔE = -72 ± 3 kJ/mol
2. CO[C@@H]1C[C@H](S)C=CO1; Ea = 105 ± 3 kJ/mol   ΔE = -121 ± 3 kJ/mol
3. COCCC(C=O)C=S; Ea = 133 ± 3 kJ/mol   ΔE = -66 ± 3 kJ/mol
4. COC(C)S/C=C\C=O; Ea = 146 ± 3 kJ/mol   ΔE = -92 ± 3 kJ/mol
5. COCCC(S)C=C=O; Ea = 181 ± 9 kJ/mol   ΔE = -67 ± 3 kJ/mol

**C#CC(F)SC.NS/C(N)=C\O**
1. CSC(F)=C=CC(N)(CO)SN; Ea = 168 ± 4 kJ/mol   ΔE = -103 ± 4 kJ/mol